Calculated barriers (gas phase, no zero-point energy; relative to separate molecules; closed-shell steps only)

Reactions of C=NC(=N)NC.[SiH3]CC(=S)Cl
* CNC1=NCC(Cl)(C[SiH3])SN1, barrier 38.5 ± 0.8 kcal/mol  ([4+2] cycloaddition)
* CN/C(N)=N/C[SiH2]CC(=S)Cl, barrier 40.6 ± 0.8 kcal/mol  (addition)

* * *

Reactions of C/C(N)=C(/C)N.N=C(S)C(N)Cl
* CC(=N)[C@@](C)(N)[C@@](N)(S)[C@@H](N)Cl, barrier 26.0 ± 0.8 kcal/mol  (addition)

* * *

Reactions of CC[Si@@H]1CN[C@]1(CC)C(C)=N
* C/C=[SiH]\CN/C(CC)=C(\C)N, barrier 55.8 ± 0.8 kcal/mol
* CCC1=C(C)N[SiH](CC)CN1, barrier 62.3 ± 0.8 kcal/mol  ([1,3] shift of a group)
* CC[C@]1(C(C)=N)N[Si@@]1(C)CC, barrier 94.1 ± 2.2 kcal/mol

* * *

Reactions of C=C1C(F)NCSN1C
* C/N=C(\C)C(F)NC=S, barrier 52.6 ± 0.7 kcal/mol
* C=NC(F)C(=C)N(C)S, barrier 53.1 ± 0.6 kcal/mol
* C=NC(F)/C(C)=[N+](/C)[S-], barrier 61.0 ± 0.7 kcal/mol

* * *

Reactions of C[C@@H](F)O[C@H](S)[C@](C)(N)F
* C=C(N)[C@@H](S)O[C@@H](C)F.F, barrier 40.6 ± 0.7 kcal/mol  (loss of hydrogen fluoride)
* C/C(N)=C(\S)OC(C)F.F, barrier 41.1 ± 0.7 kcal/mol  (loss of hydrogen fluoride)
* CC(N)(F)C=S.CC(O)F, barrier 48.9 ± 0.7 kcal/mol
* CC(=N)[C@@H](S)O[C@@H](C)F.F, barrier 49.9 ± 0.7 kcal/mol  (loss of hydrogen fluoride)
* C=CO[C@H](S)[C@](C)(N)F.F, barrier 54.8 ± 0.7 kcal/mol  (loss of hydrogen fluoride)
* C=CF.C[C@@](N)(F)[C@H](O)S, barrier 79.8 ± 0.7 kcal/mol

* * *

Reactions of C=NCC(=O)S.COC(Br)SC
* CO[C-](Br)[S+](C)CNCC(=O)S, barrier 42.1 ± 0.9 kcal/mol  (addition)